Isomers by computed energy, kcal/mol (electronic energies, gas phase; best shapes found)

isomer,energy
CC/C(C)=N/NCC=O,0.0
CC/C(C)=N\N=C/CO,1.3 ± 0.7
CCC1(C)N=NCCO1,2.3 ± 0.7
C/C=C(/C)OCCN=N,19.5 ± 0.7
C=C(CC)OCCN=N,20.7 ± 0.7
C=C(CC)/N=N\CCO,21.5 ± 0.7

isomer,energy
COC(N)(Cl)CC=O,0.0
COC(Cl)(C=O)CN,7.4 ± 0.6
CO[C@@]1(Cl)C[C@H]1ON,64.3 ± 0.6

isomer,energy
CCC1=C[C@@H]2C=CC[C@H]1C2,0.0
CC[C@H]1[C@@H]2[C@@H]3C=C[C@H]1C[C@@H]32,0.5 ± 0.4
C/C=C1\[C@H]2CC[C@@H]3[C@H](C2)[C@H]13,2.2 ± 0.4
C=C[C@@H]1[C@@H]2CC=C(CC)[C@H]12,22.1 ± 0.4

isomer,energy
C[C@@]1(F)CCC[C@@H]1C=O,0.0
CC1(F)CCC/C1=C/O,6.1 ± 0.6
CC(F)CCCC=C=O,18.1 ± 0.6
C=CCC(C)(F)/C=C\O,23.6 ± 0.6
O[C@H]1C[C@@]2(F)CCC[C@H]12,32.8 ± 0.6

isomer,energy
C=C/C(=C\C=O)OC,0.0
COC1=CCOC=C1,2.8 ± 0.3
CO[C@@]12C=CO[C@@H]1C2,17.4 ± 0.3
COC1=CCO[C]C1,49.2 ± 0.3

isomer,energy
C/C=C(/C=C(\C)Cl)CC=O,0.0
C=C(Cl)C/C(=C/C)CC=O,1.2 ± 0.7
C=C(Cl)/C=C(/CC)CC=O,1.9 ± 0.7
C=C(Cl)C(C=O)/C(C)=C/C,3.0 ± 0.7
C=C(Cl)[C@@H]1/C(=C/C)C[C@H]1O,12.8 ± 0.7